Computed activation energies (gas phase, electronic energies; relative to separate molecules; closed-shell steps only; from a machine-learned potential)

**CC(=O)ON(C)S**
  CC(=O)O.CN=S   activation energy 86 ± 2 kJ/mol
  C/N=[SH]/OC(C)=O   activation energy 102 ± 2 kJ/mol
  C=NS.CC(=O)O   activation energy 141 ± 2 kJ/mol

---

**CS[C@@](P)(CO)[C@H]1CSCO1**
  CS.OCC(=P)C1CSCO1   activation energy 224 ± 3 kJ/mol
  CS/C(CO)=C1/CSCO1.P   activation energy 270 ± 9 kJ/mol
  CS.O/C=C(\P)C1CSCO1   activation energy 282 ± 3 kJ/mol
  CSC(P)(/C=C/SCO)CO   activation energy 327 ± 3 kJ/mol
  CO.CSC(=P)C1CSCO1   activation energy 384 ± 3 kJ/mol

---

**C=C=C1C2C(=O)N12**
  C=C=C=CN=C=O   activation energy 92 ± 2 kJ/mol
  C=C1C#[N+]C([O-])=C1   activation energy 143 ± 2 kJ/mol

---

**NC(/C=C\[O-])C1CC1**
  NC(/C=C\O)[C-]1CC1   activation energy 260 ± 2 kJ/mol
  [CH2-][C@@H]1C[NH2+][C@H]1/C=C\[O-]   activation energy 306 ± 3 kJ/mol
  N/C(=C\[CH-]O)C1CC1   activation energy 317 ± 2 kJ/mol
  N[C@@H](/C=C\O)[C@H]1[CH-]C1   activation energy 320 ± 2 kJ/mol
  [O-]C[C@@H]1N[C@H]1C1CC1   activation energy 361 ± 3 kJ/mol

---

**CC(C)[C@@](C)(N)[C@@H](C)N**
  C.CC(C)C(=N)C(C)N   activation energy 345 ± 9 kJ/mol
  C.CC(C)C(C)(N)C=N   activation energy 364 ± 9 kJ/mol
  C/C(N)=C(\C)N.CCC   activation energy 416 ± 9 kJ/mol
  CC(=N)C(C)C.CCN   activation energy 427 ± 3 kJ/mol

---

**CC/C(=N/[N+]#N)OC(C)(C)C**
  CC[N+]#COC(C)(C)C.N#N   activation energy 98 ± 3 kJ/mol
  CCC1=N[N+](=N)CC(C)(C)O1   activation energy 384 ± 9 kJ/mol

---

**CC=C=CC=S.SNNC#CCl**
  CC(/C=C/C=S)C(Cl)=C=NNS   activation energy 133 ± 4 kJ/mol

---

**C=CSC(C)(C)CSC**
  CC=S.CSC=C(C)C   activation energy 195 ± 3 kJ/mol
  C=C(C)CSC.CC=S   activation energy 199 ± 3 kJ/mol
  C=C(C)C.CSCC=S   activation energy 263 ± 3 kJ/mol
  C=CS.CSC=C(C)C   activation energy 272 ± 3 kJ/mol

---

**COC(=O)CC(C)(C)N**
  CO/C(O)=C/C(C)(C)N   activation energy 220 ± 3 kJ/mol
  COC1(O)CC(C)(C)N1   activation energy 253 ± 3 kJ/mol
  CC1(C)CC(=O)N1.CO   activation energy 256 ± 3 kJ/mol
  C=C(C)CC(=O)OC.N   activation energy 300 ± 3 kJ/mol
  C.COC(=O)CC(C)=N   activation energy 366 ± 9 kJ/mol
  C.COC(=O)/C=C(\C)N   activation energy 411 ± 3 kJ/mol
  C=O.CC(C)(N)C[C]O   activation energy 457 ± 3 kJ/mol

---

**CN/C=C/C(C)C**
  C/N=C/CC(C)C   activation energy 268 ± 2 kJ/mol
  C[NH2+]/C=[C-]/C(C)C   activation energy 297 ± 2 kJ/mol

---

**CC[C@@]1(COC)O[C@H]1N**
  CCC(O)(C=N)COC   activation energy 136 ± 3 kJ/mol
  CCC(COC)C(N)=O   activation energy 260 ± 9 kJ/mol

---

**CC1=C(O)SCC1**
  CC1(C(O)=S)CC1   activation energy 245 ± 9 kJ/mol
  CC(=C=O)CCS   activation energy 249 ± 2 kJ/mol
  CC1CCSC1=O   activation energy 251 ± 2 kJ/mol
  C=C1CCSC1=O.[H][H]   activation energy 257 ± 2 kJ/mol
  C/C=C(/C)C(O)=S   activation energy 277 ± 2 kJ/mol